[3+2] cycloaddition, calculated reaction energy (electronic energies, gas phase; relative to separate molecules; closed-shell steps only; machine-learned potential, ±0.8 kcal/mol)

reaction energy in kcal/mol
CS(=O)(=O)OCC(N)=O.[N-]=[N+]=N → CS1(=O)(OCC(N)=O)N=NNO1: 74.3
C=[O+][O-].COS(C)(=O)=O → COS1(C)(=O)OCOO1: -6.8
C=[O+][O-].COc1ccc(COS(C)(=O)=O)cc1 → COC1=C[C@@H]2COO[C@]2(COS(C)(=O)=O)C=C1: -36.7
C=CCCOS(C)(=O)=O.C=[O+][O-] → CS(=O)(=O)OCCC1CCOO1: -67.0
C=CCCOS(C)(=O)=O.C=[O+][O-] → C=CCCOS1(C)(=O)OCOO1: -7.2
CS(=O)(=O)OCc1cccs1.O=[O+][O-] → CS1(=O)(OCc2cccs2)OOOO1: 51.6
C#[N+][O-].COS(C)(=O)=O → COS1(C)(=O)OC=NO1: 4.8
COS(C)(=O)=O.[N-]=[N+]=N → COS1(C)(=O)N=NNO1: 71.2
C=[N+](C)[O-].CS(=O)(=O)OCCC#N → CN1COS(C)(=O)(OCCC#N)O1: 25.9
C#[N+][O-].CS(=O)(=O)OCF → CS1(=O)(OCF)OC=NO1: 6.2